Computed reactions and their energies (electronic energies, gas phase; reactants and products apart; closed-shell steps only)

From C/C=C1/N[C@H](C)[C@@H](Br)S1

| product | reaction energy (kJ/mol) |
|---|---|
| Br.C/C=C1/NC(C)=CS1 | 53 ± 3 |
| CCC1=N[C@H](C)[C@@H](Br)S1 | -47 ± 3 |
| C=CC(Br)SC(=N)CC | 63 ± 3 |
| C/C=C1/N[C@@H](Br)[C@H](C)S1 | -19 ± 3 |
| C/C=C(\S)N/C(C)=C/Br | 82 ± 3 |
| C/C=C1/[NH2+]C(C)[C-](Br)S1 | 269 ± 3 |

From C[C@H]1COC[C@](O)(S)N1O[SiH3]

| product | reaction energy (kJ/mol) |
|---|---|
| CC1COCC(=O)N1O[SiH3].S | 12 ± 3 |
| CC1COCC(O)([S-])[NH+]1O[SiH3] | 88 ± 3 |
| CC1COCC(=S)N1O[SiH3].O | 15 ± 3 |
| C[C@H]1COC[C@@]2(S)O[SiH2]ON12.[H][H] | -34 ± 3 |
| CC(COCC(=O)S)NO[SiH3] | 20 ± 3 |
| CC1=NC(O)(S)COC1.O[SiH3] | -103 ± 3 |
| C/C=N\COCC(=O)S.O[SiH3] | -54 ± 3 |

From C[C@H](N=C=C=S)[C@H](O)Br

| product | reaction energy (kJ/mol) |
|---|---|
| Br.CC(C=O)N=C=C=S | 68 ± 9 |
| C/C=N/C=C=S.O=CBr | -9 ± 9 |
| C=CC(O)Br.N#CC=S | -28 ± 9 |
| C/C=N\C=C=S.O=CBr | 2 ± 9 |
| Br.C/C(=C\O)N=C=C=S | 58 ± 9 |

From CN1OCC1(C)NO

| product | reaction energy (kJ/mol) |
|---|---|
| CNOC/C(C)=[NH+]/[O-] | -26 ± 2 |
| C/N=C(/C)NO.C=O | -101 ± 2 |
| C/N=C(\C)NO.C=O | -125 ± 2 |
| C[N-]OC/C(C)=[NH+]/O | 181 ± 9 |

From CC(C)=CN=S.CP1CC(=O)N1

| product | reaction energy (kJ/mol) |
|---|---|
| CC(C)=C/N=[SH]\C1C(=O)NP1C | 31 ± 9 |
| CC(C)/C=N/SC1C(=O)NP1C | -131 ± 9 |

From CCC(=N)CC

| product | reaction energy (kJ/mol) |
|---|---|
| C/C=C(/N)CC | 20 ± 2 |
| C/C=C(\N)CC | 14 ± 2 |
| CCC1(N)CC1 | 61 ± 2 |
| C=C.CCC=N | 128 ± 2 |
| C=C(CC)NC | 42 ± 2 |
| CC.CCC#N | 23 ± 2 |